Ring opening, calculated reaction energy and barrier (gas phase, no zero-point energy; closed-shell steps only; machine-learned potential)

reaction energy, barrier in kcal/mol
CC1=CC(C)C1(C)C → C/C=C\C(C)=C(C)C: -5 ± 1, 42 ± 1
CN1SSSC1NN → CN(/C=[NH+]/N)SS[S-]: 5 ± 1, 16 ± 1
CC1NN1C(=O)F → C/C=[NH+]/N=C(/[O-])F: -6 ± 1, 37 ± 1
C[C@]1(N)C[C@@]12C=CN2 → CC1(N)C/C1=C/C=N: -12 ± 1, 34 ± 1
O[C@H]1P[C@@]1(O)F → OC=[PH]=C(O)F: 41 ± 1, 42 ± 1
SC1=CC2=CC(C1)O2 → O=C1C=CCC(S)=C1: -88 ± 1, 18 ± 1
C=C(O)[C@]1(S)S[C@@H]1C → C=C(O)C(=[SH+])C(C)[S-]: 38 ± 2, 46 ± 2
CC[C@](C)(O)[C@H]1NO[C@@H]1N → CC[C@](C)(O)[C@H](C=[NH2+])N[O-]: 30 ± 2, 54 ± 2
O=C1SNC1=S → O=C=C([S-])[NH+]=S: 22 ± 2, 36 ± 2
S=C=C=NC1(Cl)CNC1 → C=[NH+]C/C(Cl)=N/C#C[S-]: 21 ± 2, 32 ± 2
C=C(Cl)C1=C(F)SC1F → C=C(Cl)/C(=C/F)C(F)=S: -4 ± 1, 31 ± 1
C=C(N)N1C=CC1 → C=C/C=N/C(=C)N: -19 ± 1, 27 ± 1
S=C=C=NC1(Cl)CNC1 → C=[NH+]C/C(Cl)=N\C#C[S-]: 6 ± 2, 30 ± 2
O=C1CSC2=CC2C1 → O=C1CC=C[C]SC1: 2 ± 1, 24 ± 1
N[C@](F)(Cl)[C@@H]1CN1 → [CH2-]/[NH+]=C/C(N)(F)Cl: 20 ± 1, 49 ± 1